Computed reactions, easiest found (electronic energies, gas phase; products apart; closed-shell steps only)

Reactant: CC(C)CCCC(=O)O
Product: C=C(O)O.C=CC(C)C
Barrier: 3.08 ± 0.02 eV
Reaction energy: 2.17 ± 0.02 eV

Reactant: CC(C)CCCC(=O)O
Product: CCCC(C)C.O=C=O
Barrier: 3.32 ± 0.02 eV
Reaction energy: -0.19 ± 0.02 eV

Reactant: CC(C)CCCC(=O)O
Product: CC(C)CCC=C=O.O
Barrier: 3.43 ± 0.02 eV
Reaction energy: 1.66 ± 0.02 eV

Reactant: CC(C)CCCC(=O)O
Product: CC1(C)CCCC(O)O1
Barrier: 4.24 ± 0.09 eV
Reaction energy: 0.57 ± 0.02 eV

Reactant: CN1C(=S)BC1[SiH2]F
Product: C[N+]1=C([SiH2]F)[BH2-]C1=S
Barrier: 1.09 ± 0.02 eV
Reaction energy: 0.46 ± 0.02 eV

Reactant: CN1C(=S)BC1[SiH2]F
Product: C/N=C1\SBC1[SiH2]F
Barrier: 1.58 ± 0.03 eV
Reaction energy: -1.44 ± 0.02 eV

Reactant: C#CC(C)(C)C(=C)C(C)=O
Product: C=C=C(C)OC=C=C(C)C
Barrier: 2.69 ± 0.02 eV
Reaction energy: 1.47 ± 0.02 eV

Reactant: C#CC(C)(C)C(=C)C(C)=O
Product: C#CC(C)(C)C(=C)C(=C)O
Barrier: 3.02 ± 0.02 eV
Reaction energy: 0.57 ± 0.02 eV

Reactant: C#CC(C)(C)C(=C)C(C)=O
Product: C=C(C(C)=O)C1(C)C=C1C
Barrier: 3.43 ± 0.09 eV
Reaction energy: 0.56 ± 0.02 eV

Reactant: C#CC(C)(C)C(=C)C(C)=O
Product: C[C-]1[O+]=C[C@]23C[C@]12C3(C)C
Barrier: 3.77 ± 0.09 eV
Reaction energy: 2.73 ± 0.09 eV

Reactant: C#CC(C)(C)C(=C)C(C)=O
Product: C=C1C=C(C(C)=O)C1(C)C
Barrier: 3.97 ± 0.09 eV
Reaction energy: -0.53 ± 0.02 eV

Reactant: C#CC(C)(C)C(=C)C(C)=O
Product: C=C1CC1(C)C(=C)C(C)=O
Barrier: 4.45 ± 0.02 eV
Reaction energy: 0.10 ± 0.02 eV

Reactant: C/N=C(/C)N1[C]C(O)=CC1
Product: C=CC(O)=C=N/C(C)=N\C
Barrier: 1.39 ± 0.03 eV
Reaction energy: -0.07 ± 0.03 eV

Reactant: C/N=C(/C)N1[C]C(O)=CC1
Product: C/N=C(/C)C1=NCC=C1O
Barrier: 1.67 ± 0.03 eV
Reaction energy: -1.45 ± 0.03 eV

Reactant: C/N=C(/C)N1[C]C(O)=CC1
Product: C/N=C(/C)[N+]1=CC([O-])=CC1
Barrier: 1.71 ± 0.03 eV
Reaction energy: -0.37 ± 0.03 eV